Computed reactions and their energies (electronic energies, gas phase; relative to separate molecules; products apart, ions in contact; closed-shell steps only)

**NC1=CCCB1.ON1[SiH2]C1S**
  N[C@H]1BCC[C@@H]1S[C@@H]1[SiH2]N1O   reaction energy -10.4 ± 0.8 kcal/mol

**NC1=COC(Cl)C=N1**
  NC1=NC=COC1Cl   reaction energy -10.7 ± 0.6 kcal/mol
  N/C(C=O)=N/C=C\Cl   reaction energy -2.9 ± 0.6 kcal/mol
  NC1=NC=C(Cl)OC1   reaction energy -6.5 ± 0.6 kcal/mol
  NC1C=[O+][C-](Cl)C=N1   reaction energy 39.3 ± 0.6 kcal/mol
  NC1=NC[C@]2(Cl)O[C@H]12   reaction energy 1.7 ± 0.6 kcal/mol

**Cc1o[nH][nH]sc1F.N=C1SCC1=O**
  CC1=C(F)S[NH+]=NO1.NC1=C([O-])CS1   reaction energy 6.6 ± 1.0 kcal/mol
  C=C1ONNS[C@]1(F)[C@@]1(O)CSC1=N   reaction energy -19.8 ± 1.0 kcal/mol

**NC(CCl)C/C(O)=C/Br**
  C=C(O)CBr.N=CCCl   reaction energy 24.7 ± 0.6 kcal/mol
  C=C(O)CBr.N/C=C/Cl   reaction energy 27.2 ± 0.6 kcal/mol
  O[C@]1(CBr)C[C@@H](CCl)N1   reaction energy 4.9 ± 0.6 kcal/mol
  N.OC(=C\Br)/C=C/CCl   reaction energy 15.3 ± 0.6 kcal/mol
  [NH3+]C([CH-]Cl)C/C(O)=C/Br   reaction energy 60.2 ± 0.6 kcal/mol
  Br.NC(CCl)CC=C=O   reaction energy 16.8 ± 0.7 kcal/mol
  CCl.N=CC/C(O)=C/Br   reaction energy 23.7 ± 0.6 kcal/mol
  NC(C=C=CBr)CCl.O   reaction energy 35.2 ± 0.6 kcal/mol
  CC(N)CCl.O=C=CBr   reaction energy 27.8 ± 0.6 kcal/mol
  C/C(O)=C/Br.N=CCCl   reaction energy 21.2 ± 0.6 kcal/mol

**C=C1N=C(C)[C@H](S)O[C@@H]1C**
  C=C(/N=C(/C)C=S)C(C)O   reaction energy 11.4 ± 0.7 kcal/mol

**C/C=C(Br)/C(=C/C)CC**
  CCC1=C(Br)[C@H](C)[C@H]1C   reaction energy 3.5 ± 0.6 kcal/mol
  C.C=CC(=C)/C(Br)=C/C   reaction energy 20.7 ± 0.6 kcal/mol

**CC1(C)SC/C1=N\F**
  CC1(C)N=C(F)CS1   reaction energy -56.9 ± 0.6 kcal/mol
  CC(C)(C#N)SCF   reaction energy -47.1 ± 0.6 kcal/mol
  CC1CSC/C1=N\F   reaction energy -13.9 ± 0.6 kcal/mol
  CC1(C)N=C1C=S.F   reaction energy -1.7 ± 0.6 kcal/mol

**CCS/C(Cl)=C1\CO1**
  C=C.S=C(Cl)C1CO1   reaction energy 17.3 ± 0.6 kcal/mol
  CCS/C(Cl)=C\C=O   reaction energy -33.0 ± 0.6 kcal/mol
  CC[C@]1(Cl)S[C@]12CO2   reaction energy -5.8 ± 0.6 kcal/mol
  CCC1(C(=S)Cl)CO1   reaction energy -15.8 ± 0.6 kcal/mol
  CCSC1=C(Cl)OC1   reaction energy -8.4 ± 0.6 kcal/mol

**N=CC(O)S**
  N=CC=S.O   reaction energy 13.5 ± 0.3 kcal/mol
  N=CC=O.S   reaction energy 14.8 ± 0.4 kcal/mol
  N[C@H]1S[C@@H]1O   reaction energy 1.8 ± 0.3 kcal/mol
  N[C@H]1O[C@H]1S   reaction energy 13.7 ± 0.3 kcal/mol
  N=C=CS.O   reaction energy 21.9 ± 0.4 kcal/mol
  N=CC(O)=S.[H][H]   reaction energy 19.4 ± 0.3 kcal/mol
  N=C=CO.S   reaction energy 37.0 ± 0.3 kcal/mol

**[BH3-]/[O+]=C\C#C**
  BOC=C=C   reaction energy -44.5 ± 0.3 kcal/mol

**CC1SC=C1F.N=B/N=C(/Cl)Br**
  CC1(B(N)/N=C(/Cl)Br)SC=C1F   reaction energy -46.5 ± 0.8 kcal/mol
  NB(CC1SC=C1F)/N=C(/Cl)Br   reaction energy -43.9 ± 0.8 kcal/mol

**C=CC(O)(N=C(C)C)C(C)=O**
  C=C[C@]1(O)N(C(=C)C)[C@]1(C)O   reaction energy 27.9 ± 0.8 kcal/mol
  C=CC(O)(NC(=C)C)C(C)=O   reaction energy 3.2 ± 0.8 kcal/mol